Computed reactions, easiest found (gas phase, no zero-point energy; products apart; closed-shell steps only)

Start: N/C=C1/CCBCCS1

| product | reaction energy (kcal/mol) | barrier (kcal/mol) | kind |
|---|---|---|---|
| C=CBCCC(=S)CN | 18.8 ± 0.6 | 44.3 ± 0.6 |  |
| CC[BH-]1CCC(C=N)=[S+]1 | 6.6 ± 0.6 | 63.7 ± 0.7 |  |

Start: C=COCC([SiH3])OCC

| product | reaction energy (kcal/mol) | barrier (kcal/mol) | kind |
|---|---|---|---|
| C=C([SiH3])OCC.CC=O | -1.8 ± 0.6 | 46.5 ± 0.6 | loss of acetaldehyde |
| C#C.CCOC([SiH3])CO | 32.8 ± 0.6 | 110.4 ± 0.6 | loss of acetylene |

Start: C=C1SNC(O)(F)S1

| product | reaction energy (kcal/mol) | barrier (kcal/mol) | kind |
|---|---|---|---|
| C=C(S)SNC(=O)F | -9.9 ± 0.6 | 27.8 ± 0.6 |  |
| C=C1SNC(=O)S1.F | -2.5 ± 0.6 | 30.8 ± 0.6 | loss of hydrogen fluoride |
| CC(=S)SNC(=O)F | -20.0 ± 0.6 | 32.6 ± 0.6 |  |
| C=C(S)S/N=C(\O)F | 7.9 ± 0.6 | 34.8 ± 0.6 |  |
| C=C(SN)SC(=O)F | -3.0 ± 0.6 | 40.9 ± 0.6 |  |

Start: CC1=C(CO)SCCC1

| product | reaction energy (kcal/mol) | barrier (kcal/mol) | kind |
|---|---|---|---|
| C=C1CCCSC1=C.O | 12.7 ± 0.6 | 67.8 ± 0.7 | loss of water |
| C=C1SCCC=C1C.O | 7.6 ± 0.6 | 82.1 ± 0.6 | loss of water |
| C=O.CC1=CSCCC1 | 19.0 ± 0.6 | 85.4 ± 0.6 | loss of formaldehyde |

Start: CON(CO)CP

| product | reaction energy (kcal/mol) | barrier (kcal/mol) | kind |
|---|---|---|---|
| C=O.CONCP | 20.7 ± 0.5 | 44.2 ± 0.5 | loss of formaldehyde |
| CO.OC/N=C/P | -15.2 ± 0.5 | 56.9 ± 0.5 | loss of methanol |
| C=NCO.COP | -20.0 ± 0.5 | 57.1 ± 0.6 |  |
| CO.OC/N=C\P | -15.1 ± 0.5 | 59.9 ± 0.5 | loss of methanol |
| COC(P)NCO | -32.8 ± 0.5 | 77.5 ± 0.5 |  |

Start: CCC1(N)CN(O)C1

| product | reaction energy (kcal/mol) | barrier (kcal/mol) | kind |
|---|---|---|---|
| C=C(N)CC.C=NO | 4.6 ± 0.6 | 53.9 ± 2.1 | retro-[2+2] cycloaddition |
| CCC1(N)C=NC1.O | -18.8 ± 0.6 | 61.9 ± 0.6 | loss of water |
| CCC(C)(N)/C=N/O | -18.5 ± 0.6 | 63.2 ± 2.1 |  |

Start: F/C=C(/Cl)CC1=NC=CON1

| product | reaction energy (kcal/mol) | barrier (kcal/mol) | kind |
|---|---|---|---|
| N=C(C/C(Cl)=C\F)/N=C\C=O | -31.2 ± 0.8 | 15.3 ± 0.8 | ring opening |

Start: C=C/C(CC)=C(/C)ON=S

| product | reaction energy (kcal/mol) | barrier (kcal/mol) | kind |
|---|---|---|---|
| C=C=C(C=C)CC.O=NS | 26.9 ± 0.7 | 62.0 ± 0.8 |  |